Calculated barriers for different R in [R]C=CC(=O)OC with water (gas phase, no zero-point energy; reactants and products apart; lowest routes found)

R = dimethylamino: COC(=O)/C=C/N(C)C.O → CN(C)/C=C/C(=O)O.CO

barrier, reaction energy (kcal/mol)
R = methoxycarbonyl, 48.8 ± 0.4, 4.8 ± 0.4
R = carbamoyl, 49.2 ± 0.7, 5.3 ± 0.7
R = aminomethyl, 49.6 ± 0.6, 4.6 ± 0.6
R = methyl, 49.6 ± 0.3, 4.3 ± 0.3
R = 2-oxopropyl, 50.2 ± 0.4, 4.3 ± 0.5
R = dimethylamino, 50.5 ± 0.7, 3.7 ± 0.7
R = oxiranyl, 51.3 ± 0.4, 4.5 ± 0.4
R = cyclobutyl, 51.4 ± 0.4, 4.3 ± 0.4